Calculated start, saddle point and product (gas phase, electronic energies; machine-learned potential, ±0.6 kcal/mol)

CC(F)P/N=C/S → CC(F)PNC=S ([1,3] hydrogen shift)

Start (Å)
C -0.584 -2.012 1.388
C -0.600 -0.861 0.412
F -1.687 -0.031 0.707
P 0.921 0.190 0.531
N 0.761 1.014 -0.991
C 0.549 2.264 -0.898
S 0.296 3.302 -2.278
H 0.202 -2.718 1.126
H -0.415 -1.656 2.403
H -1.540 -2.531 1.357
H -0.738 -1.200 -0.616
H 1.772 -0.839 0.069
H 0.503 2.816 0.047
H 0.420 2.316 -3.176

Saddle point (Å), 26.5 kcal/mol above the start
C -0.588 -2.076 1.134
C -0.625 -0.813 0.310
F -1.685 -0.015 0.744
P 0.911 0.205 0.516
N 0.728 1.253 -0.850
C 0.529 2.538 -0.718
S 0.314 3.245 -2.239
H 0.190 -2.745 0.767
H -0.392 -1.848 2.181
H -1.546 -2.588 1.064
H -0.804 -1.022 -0.745
H 1.750 -0.740 -0.117
H 0.505 3.056 0.236
H 0.575 1.607 -2.203

Product (Å), -10.3 kcal/mol from the start
C -0.563 -2.032 1.146
C -0.667 -0.812 0.262
F -1.767 -0.052 0.655
P 0.824 0.274 0.440
N 0.680 1.283 -0.943
C 0.550 2.629 -0.854
S 0.333 3.638 -2.112
H 0.228 -2.691 0.790
H -0.347 -1.747 2.176
H -1.503 -2.578 1.128
H -0.837 -1.090 -0.779
H 1.707 -0.679 -0.117
H 0.606 2.990 0.172
H 0.617 0.919 -1.885

Bond lengths, start to saddle to product (Å; atoms in order): S7–H14 1.34, 1.66, 2.74; N5–H14 2.57, 1.41, 1.01


CC(C)=C1OCSCS1 → CC1(C)CSCSC1=O ([1,3] shift of a group)

Start (Å)
C 0.334 -1.489 -1.684
C -0.454 -0.362 -1.090
C -1.858 -0.197 -1.585
C 0.085 0.464 -0.186
O 1.386 0.318 0.258
C 1.501 -0.365 1.491
S 0.271 0.177 2.721
C 0.125 1.855 2.090
S -0.711 1.892 0.477
H -0.126 -2.447 -1.429
H 1.363 -1.490 -1.339
H 0.333 -1.416 -2.773
H -1.865 0.143 -2.621
H -2.422 0.516 -0.987
H -2.375 -1.157 -1.556
H 2.508 -0.159 1.842
H 1.353 -1.440 1.368
H -0.488 2.424 2.784
H 1.107 2.311 2.014

Saddle point (Å), 51.4 kcal/mol above the start
C 0.455 -1.247 -2.018
C -0.376 -0.293 -1.212
C -1.844 -0.283 -1.498
C 0.264 0.534 -0.340
O 1.481 0.632 -0.013
C 1.228 -0.671 2.298
S -0.080 0.180 2.744
C 0.192 1.819 2.018
S -0.856 1.732 0.585
H 0.100 -2.274 -1.893
H 1.499 -1.197 -1.719
H 0.392 -1.020 -3.087
H -2.043 0.031 -2.527
H -2.406 0.376 -0.838
H -2.264 -1.288 -1.392
H 2.065 -0.196 1.807
H 1.177 -1.744 2.420
H -0.154 2.574 2.717
H 1.239 1.911 1.740

Product (Å), -27.8 kcal/mol from the start
C 1.117 -1.113 -1.245
C 0.034 -0.371 -0.457
C -1.345 -0.916 -0.841
C 0.054 1.091 -0.912
O 0.153 1.371 -2.083
C 0.306 -0.591 1.032
S -0.806 0.264 2.158
C -0.113 1.887 1.881
S -0.199 2.483 0.169
H 1.072 -2.176 -1.005
H 2.111 -0.745 -0.993
H 0.964 -0.985 -2.314
H -1.507 -0.797 -1.910
H -2.138 -0.399 -0.303
H -1.395 -1.977 -0.594
H 1.330 -0.308 1.284
H 0.202 -1.655 1.244
H -0.691 2.600 2.465
H 0.921 1.912 2.221

Changing bonds at start, saddle and product (Å; atoms numbered as listed): O5–C6 1.41, 2.66, 3.68; C2–C6 3.24, 3.88, 1.53


COC(S)=C=S → COC([S-])=C=[SH+] ([1,4] hydrogen shift)

Start (Å)
C 1.316 -0.520 0.724
O -0.046 -0.929 0.661
C -0.823 -0.105 -0.106
S -1.160 1.556 0.372
C -1.472 -0.580 -1.156
S -2.268 -1.137 -2.369
H 1.823 -1.247 1.348
H 1.759 -0.515 -0.273
H 1.402 0.471 1.171
H -0.153 2.149 -0.288

Saddle point (Å), 32.4 kcal/mol above the start
C -0.416 0.517 -1.594
O 0.025 1.019 -0.327
C -0.024 0.203 0.707
S -0.531 -1.402 0.673
C 0.482 0.727 1.937
S 1.317 -0.299 2.863
H -0.323 1.352 -2.278
H -1.452 0.190 -1.519
H 0.209 -0.313 -1.909
H 0.623 -1.508 1.826

Product (Å), +17.1 kcal/mol from the start
C -0.339 0.495 -1.609
O 0.069 0.820 -0.273
C -0.347 0.011 0.692
S -1.267 -1.347 0.559
C -0.034 0.406 2.013
S 1.246 -0.169 2.836
H 0.053 1.296 -2.223
H -1.425 0.452 -1.669
H 0.076 -0.465 -1.908
H 1.877 -1.011 1.963

Changing bonds at start, saddle and product (Å; atoms numbered as listed): S4–H10 1.34, 1.63, 3.46; S6–H10 4.43, 1.74, 1.37